Computed reactions and their energies (electronic energies, gas phase; products apart; ±0.5 kcal/mol)

CNOC(=O)Cl

| product | reaction energy (kcal/mol) | kind |
|---|---|---|
| C=N.O=C(O)Cl | -20 |  |
| C=N.Cl.O=C=O | -34 |  |
| NCOC(=O)Cl | -41 |  |
| C=[NH+][O-].O=CCl | 31 |  |